Isomers, calculated energies in eV (electronic energies, gas phase; best shapes found; from a machine-learned potential, ±0.016 eV)

C[C@@H]1C(=O)OC[C@]1(C)O  0.00
COC(=O)/C(C)=C(/C)O  0.18
COC(=O)C(C)C(C)=O  0.25
C=C(O)C(C)C(=O)OC  0.69
CO/C(O)=C(\C)C(C)=O  1.22
C=C1O[C@@](O)(OC)[C@@H]1C  1.75